Calculated relative energies of isomers, kcal/mol (electronic energies, gas phase; best shapes found; machine-learned potential, ±0.6 kcal/mol)

CC(C)=N/C(C)=C/F  0.0
C=C(C)/N=C(\C)CF  0.9
C=C(C)N/C(C)=C/F  6.2

CCC1=CC[C@@H](CC)[C@@H]1Cl  0.0
C=C/C(=C/C(Cl)CC)CC  16.5
CCC1=CC[C@@H]1[C@H](Cl)CC  23.4